[1,3] hydrogen shift: 15 computed examples (gas phase, electronic energies; closed-shell steps only)

reaction energy, barrier in eV
- [BH3-]O/C(C)=[S+]\C → BOC(C)SC: -1.15 ± 0.02, 0.72 ± 0.02
- CCCC=C=C=C=NO → CCCC=C=C=CN=O: 0.02 ± 0.03, 2.48 ± 0.03
- C[C@@H]1O[C@H](C)/C1=C/S → C[C@@H]1O[C@H](C)[C@@H]1C=S: -0.04 ± 0.02, 2.52 ± 0.03
- S=C(S)C1CC1 → SC(S)=C1CC1: 0.92 ± 0.02, 2.89 ± 0.02
- CCC(=O)OCOC → C/C=C(/O)OCOC: 1.22 ± 0.01, 3.35 ± 0.01
- C/C(O)=C1/CPC(C)(C)O1 → CC(=O)C1CPC(C)(C)O1: -0.39 ± 0.03, 2.62 ± 0.03
- CSC(C)(N)/C=C/N → CSC(C)(N)CC=N: -0.03 ± 0.02, 2.88 ± 0.02
- CS(=O)(=O)CC(F)(F)F → CS(=O)(O)=CC(F)(F)F: 1.74 ± 0.03, 2.53 ± 0.03
- O=CCC(O)S → O/C=C\C(O)S: 0.33 ± 0.02, 3.20 ± 0.02
- C/C=C(\S)NC(C)C → C/C=C(\[S-])[NH2+]C(C)C: 0.57 ± 0.02, 1.33 ± 0.02
- CC/C=C/[SiH2]C(C)N → CC/C=C/[SiH-]C(C)[NH3+]: 1.99 ± 0.02, 2.47 ± 0.02
- C=C(O)OC(C)C(=N)C=O → C=C(O)O/C(C)=C(/N)C=O: -0.07 ± 0.03, 3.16 ± 0.03
- COC1=CCCCC(C)C1=O → COC1=CCCCC(C)=C1O: 0.27 ± 0.02, 3.10 ± 0.02
- N#CCC(O)CC=O → N#CCC(O)/C=C/O: 0.41 ± 0.02, 3.14 ± 0.02
- CS(=O)CS(C)(=O)=O → [CH2-][S+](O)CS(C)(=O)=O: 1.27 ± 0.02, 2.23 ± 0.03